Computed reactions, easiest found (electronic energies, gas phase; products apart; ±0.5 kcal/mol)

{
  "reactant": "C=C(Cl)NC(C)O",
  "reactions_kcal_mol": [
    {
      "product": "CC(=N)Cl.CC=O",
      "barrier": 33.4,
      "reaction_energy": 4.7,
      "type": "loss of acetaldehyde"
    },
    {
      "product": "C=C=NC(C)O.Cl",
      "barrier": 44.0,
      "reaction_energy": 22.6,
      "type": "loss of hydrogen chloride"
    },
    {
      "product": "C=C(N)Cl.CC=O",
      "barrier": 48.4,
      "reaction_energy": 14.2,
      "type": "loss of acetaldehyde"
    },
    {
      "product": "C=C(Cl)/N=C/C.O",
      "barrier": 56.7,
      "reaction_energy": 11.0,
      "type": "loss of water"
    },
    {
      "product": "C/C(Cl)=N/C(C)O",
      "barrier": 62.2,
      "reaction_energy": -8.5,
      "type": "[1,3] hydrogen shift"
    },
    {
      "product": "C=CNC(=C)Cl.O",
      "barrier": 64.8,
      "reaction_energy": 17.4,
      "type": "loss of water"
    }
  ]
}